Computed reactions, easiest found (electronic energies, gas phase; reactants and products apart; closed-shell steps only)

{
  "reactant": "C[C@@H]1[C@@H](O)CCN1N",
  "reactions_kcal_mol": [
    {
      "product": "C=CC(O)CCNN",
      "reaction_energy": 18.2,
      "barrier": 69.6,
      "error": 0.6
    },
    {
      "product": "CC1=CCCN1N.O",
      "reaction_energy": 7.7,
      "barrier": 71.2,
      "error": 0.6,
      "type": "loss of water"
    },
    {
      "product": "CC1C=CCN1N.O",
      "reaction_energy": 13.7,
      "barrier": 75.8,
      "error": 0.6,
      "type": "loss of water"
    },
    {
      "product": "CCN(N)C(C)C=O",
      "reaction_energy": 8.9,
      "barrier": 88.0,
      "error": 0.6
    },
    {
      "product": "C[C@@H]1CCN(N)[C@H]1O",
      "reaction_energy": -5.4,
      "barrier": 96.5,
      "error": 0.6
    }
  ]
}

* * *

{
  "reactant": "C#COC#COC#CN",
  "reactions_kcal_mol": [
    {
      "product": "C#COC#CO[C]C=N",
      "reaction_energy": 21.6,
      "barrier": 76.8,
      "error": 0.6,
      "type": "[1,2] hydrogen shift"
    }
  ]
}

* * *

{
  "reactant": "BCC1NC1=C.OCC(F)CO",
  "reactions_kcal_mol": [
    {
      "product": "BC[C@@H]1N[C@@H]1COC[C@@H](F)CO",
      "reaction_energy": -20.7,
      "barrier": 62.4,
      "error": 0.8,
      "type": "addition"
    },
    {
      "product": "BC[C@@H](N)C(=C)[C@H](O)[C@@H](F)CO",
      "reaction_energy": -41.9,
      "barrier": 68.6,
      "error": 0.8
    }
  ]
}

* * *

{
  "reactant": "C#C[B-](=C)C#[O+].C=C/N=N/S",
  "reactions_kcal_mol": [
    {
      "product": "C=[B-](C#[O+])C1=CCC=NN1S",
      "reaction_energy": -48.8,
      "barrier": 22.7,
      "error": 0.8,
      "type": "[4+2] cycloaddition"
    },
    {
      "product": "C=[B-](C#[O+])C1=CN(S)N=CC1",
      "reaction_energy": -50.3,
      "barrier": 23.7,
      "error": 0.8,
      "type": "[4+2] cycloaddition"
    }
  ]
}

* * *

{
  "reactant": "C=C(C)C(C)NC(C)(C)CC",
  "reactions_kcal_mol": [
    {
      "product": "CCC(C)(C)N1C(C)C1(C)C",
      "reaction_energy": 8.7,
      "barrier": 70.2,
      "error": 0.8
    },
    {
      "product": "C=C(C)C(C)N=C(C)C.CC",
      "reaction_energy": 12.1,
      "barrier": 99.0,
      "error": 0.8,
      "type": "loss of ethane"
    },
    {
      "product": "C.C=C(C)/C=N/C(C)(C)CC",
      "reaction_energy": 6.7,
      "barrier": 100.1,
      "error": 0.8,
      "type": "loss of methane"
    },
    {
      "product": "C[C@@H]1CCCC(C)(C)N[C@H]1C",
      "reaction_energy": -16.2,
      "barrier": 105.0,
      "error": 0.8
    }
  ]
}

* * *

{
  "reactant": "CC1(O)C=C(CCl)C=N1",
  "reactions_kcal_mol": [
    {
      "product": "CC1C(CCl)=CN=C1O",
      "reaction_energy": -10.3,
      "barrier": 37.0,
      "error": 0.6,
      "type": "[1,5] shift of a group"
    },
    {
      "product": "CC1=NC=C(CCl)C1O",
      "reaction_energy": 3.5,
      "barrier": 42.6,
      "error": 0.7,
      "type": "[1,5] shift of a group"
    },
    {
      "product": "CC(=O)/C=C(\\C=N)CCl",
      "reaction_energy": 8.8,
      "barrier": 48.2,
      "error": 0.7
    },
    {
      "product": "Cn1cc(CCl)cc1O",
      "reaction_energy": -8.2,
      "barrier": 50.0,
      "error": 0.6,
      "type": "[1,5] shift of a group"
    },
    {
      "product": "C=C1C=C(CCl)C=N1.O",
      "reaction_energy": 9.8,
      "barrier": 70.6,
      "error": 0.6,
      "type": "loss of water"
    },
    {
      "product": "C=C(/C=N\\C(C)=O)CCl",
      "reaction_energy": 2.5,
      "barrier": 71.3,
      "error": 0.6
    }
  ]
}

* * *

{
  "reactant": "BrC1=NCC1",
  "reactions_kcal_mol": [
    {
      "product": "C=C.N#CBr",
      "reaction_energy": 11.7,
      "barrier": 57.1,
      "error": 0.4,
      "type": "retro-[2+2] cycloaddition"
    },
    {
      "product": "N#CCCBr",
      "reaction_energy": -26.9,
      "barrier": 65.1,
      "error": 0.3
    },
    {
      "product": "BrCC1=NC1",
      "reaction_energy": 14.9,
      "barrier": 80.8,
      "error": 0.6
    },
    {
      "product": "Br[C@@H]1[C@@H]2CN12",
      "reaction_energy": 24.4,
      "barrier": 82.0,
      "error": 2.0
    }
  ]
}

* * *

{
  "reactant": "CC(N)OC(=C=O)SN",
  "reactions_kcal_mol": [
    {
      "product": "CC=N.NSC(=O)C=O",
      "reaction_energy": -1.8,
      "barrier": 38.5,
      "error": 0.7
    },
    {
      "product": "CC1NC(O)=C(SN)O1",
      "reaction_energy": -7.5,
      "barrier": 40.5,
      "error": 0.6
    },
    {
      "product": "CC=N.NSC(O)=C=O",
      "reaction_energy": 19.8,
      "barrier": 44.4,
      "error": 0.6
    },
    {
      "product": "CC(N)=O.NSC#CO",
      "reaction_energy": 18.3,
      "barrier": 62.5,
      "error": 0.7
    },
    {
      "product": "C.N=COC(=C=O)SN",
      "reaction_energy": 15.6,
      "barrier": 109.4,
      "error": 0.7,
      "type": "loss of methane"
    }
  ]
}

* * *

{
  "reactant": "CC(C)(C=N)C(F)=C=O",
  "reactions_kcal_mol": [
    {
      "product": "CC1(C)[C@@H]2NC(=O)[C@@]21F",
      "reaction_energy": -5.3,
      "barrier": 20.3,
      "error": 0.7
    },
    {
      "product": "C[C@@]1(C=N)C[C@]1(F)C=O",
      "reaction_energy": -5.0,
      "barrier": 51.6,
      "error": 0.7
    }
  ]
}

* * *

{
  "reactant": "C/N=C/C12CC1=N2",
  "reactions_kcal_mol": [
    {
      "product": "[C-]#[N+]C(=C)/C=N/C",
      "reaction_energy": -48.3,
      "barrier": 0.4,
      "error": 0.5
    },
    {
      "product": "C=[C-][N+]#C/C=N/C",
      "reaction_energy": -1.5,
      "barrier": 39.1,
      "error": 0.5
    },
    {
      "product": "C/N=C/C1=CC=N1",
      "reaction_energy": -11.0,
      "barrier": 55.6,
      "error": 0.5
    }
  ]
}

* * *

{
  "reactant": "C/C=C1\\OCCCC1=S",
  "reactions_kcal_mol": [
    {
      "product": "C=CCC(=S)C(=O)CC",
      "reaction_energy": 2.7,
      "barrier": 63.1,
      "error": 0.6
    },
    {
      "product": "CC=C=C(S)CCC=O",
      "reaction_energy": 19.4,
      "barrier": 65.8,
      "error": 0.7
    },
    {
      "product": "C=CCO/C(C=S)=C\\C",
      "reaction_energy": 25.5,
      "barrier": 69.4,
      "error": 2.1
    },
    {
      "product": "CCC12OCCC=C1S2",
      "reaction_energy": 21.7,
      "barrier": 88.2,
      "error": 0.7
    },
    {
      "product": "C/C=C/C(=S)CCC=O",
      "reaction_energy": 1.6,
      "barrier": 100.0,
      "error": 0.7
    }
  ]
}

* * *

{
  "reactant": "FC1=C2CC12F.NC1C=CON1",
  "reactions_kcal_mol": [
    {
      "product": "N[C@@H]1C[C@H]([C@@]2(F)C3=C[C@]32F)ON1",
      "reaction_energy": -24.2,
      "barrier": 31.6,
      "error": 0.9,
      "type": "addition"
    }
  ]
}